Computed reactions and barriers (gas phase, no zero-point energy; relative to separate molecules; ±0.6 kcal/mol)

C/[CH:1]=C\C#N.C[S+](C)[CH2-:2]>>C[S+](C)[CH2:2][CH:1](C)[CH-]C#N
formed C1–C2
Ea = 11.8 kcal/mol, ΔE = -12.8 kcal/mol